Reactions found by calculation (gas phase, electronic energies; products apart; closed-shell steps only; machine-learned potential, ±0.019 eV)

reactant: CC1NC/[C:1]1=[CH:2]/C[OH:3]
product: C[C@H]1NC[C@@H:1]1[C@@H:2]1C[O:3]1
bonds: broken O3-H4; formed C1-H4, C2-O3
barrier: 3.19 eV
reaction energy: 0.41 eV

reactant: CC1N[CH2:1]/C1=C/[CH2:2][OH:3]
product: CC1N[CH:1]=C1C=[CH2:2].[OH2:3]
bonds: broken C1-H4, C2-O3; formed O3-H4
barrier: 3.70 eV
reaction energy: 0.31 eV

reactant: CC1[SiH2]C=[N:2][CH2:1]1
product: CC1[SiH2][CH-][NH+:2]=[CH:1]1
bonds: broken C1-H3; formed N2-H3
barrier: 2.90 eV
reaction energy: 1.11 eV

reactant: CC1CN=[CH:1][SiH2:2]1
product: CC(C[N+]#[C-:1])[SiH3:2]
bonds: broken C1-Si2, C1-H3; formed Si2-H3
barrier: 3.08 eV
reaction energy: 0.73 eV

reactant: CC1C[N:1]=[CH:2][SiH2]1
product: CC1C[NH:1][C:2][SiH2]1
bonds: broken C2-H3; formed N1-H3
barrier: 3.41 eV
reaction energy: 1.51 eV

reactant: N1=[CH:4][SiH2][CH:2]([CH3:1])[CH2:3]1
product: N(=[CH2:3])[CH2:4][SiH2][CH:2]=[CH2:1]
bonds: broken C1-H5, C2-C3; formed C4-H5
barrier: 3.66 eV
reaction energy: 0.76 eV